Computed reactions, easiest found (gas phase, electronic energies; relative to separate molecules; from a machine-learned potential, ±0.8 kcal/mol)

Reactant: C/C=N/CC#N.CC1=CN(S)C1
Product: C/C=N/CC(=N)SN1C=C(C)C1
Barrier: 53.1 kcal/mol
Reaction energy: -14.3 kcal/mol